Calculated reactions (gas phase, no zero-point energy; relative to separate molecules; closed-shell steps only)

N[C:1]#C[C@H:2]1CNCC[C@@H:3]1[SH:4] → N[CH:1]=C=[CH:2]CNCC[CH:3]=[S:4] (rearrangement): broken C2-C3, S4-H5; formed C1-H5; Ea = 207 ± 3 kJ/mol

S[C@H]1CCNC[C@@H]1[C:2]#C[NH2:1] → S[C@H]1CCNC[C@@H]1[CH:2]=C=[NH:1] (rearrangement): broken N1-H3; formed C2-H3; Ea = 345 ± 3 kJ/mol

NC#C[C@@H:1]1CNCC[C@H:2]1[SH:3] → NC#C[CH2:1]CNCC[CH:2]=[S:3] (rearrangement): broken C1-C2, S3-H4; formed C1-H4; Ea = 349 ± 3 kJ/mol

NC#C[C@@H:1]1[C@@H](S)CC[NH:3][CH2:2]1 → NC#C[CH2:1]C(S)CC[N:3]=[CH2:2] (rearrangement): broken C1-C2, N3-H4; formed C1-H4; Ea = 442 ± 3 kJ/mol


CSC[C@]1(N)[C@H](C)[C@@H:3](C)[C:2]1=[CH2:1] → CSC[C@]1(N)[C@H](C)[C@@:3]2(C)[CH2:1][C@@H:2]12 (rearrangement): broken C3-H4; formed C1-C3, C2-H4; Ea = 313 ± 9 kJ/mol


C=C1[C@@H](O)[C@:2](OC)([Br:3])[CH2:1]1 → C=C1C(O)[C:2](OC)=[CH:1]1.[BrH:3] (loss of hydrogen bromide): broken C1-H4, C2-Br3; formed Br3-H4; Ea = 160 ± 3 kJ/mol

C=C1C[C@:1](Br)([O:2]C)[C@@H:3]1[OH:4] → C=C(C[C-:1](Br)[OH+:2]C)[CH:3]=[O:4] (rearrangement): broken C1-C3, O4-H5; formed O2-H5; Ea = 271 ± 3 kJ/mol

C=C1[C@@H](O)[C@@:2](Br)([O:3]C)[CH2:1]1 → C=C1C(O)[C:2](Br)=[CH:1]1.C[OH:3] (loss of methanol): broken C1-H4, C2-O3; formed O3-H4; Ea = 306 ± 3 kJ/mol

O[C@@H:5]1C(=[CH2:1])C[C@:2]1(Br)[O:3][CH3:4] → O/[CH:5]=C(/C[C:2](Br)=[O:3])[CH2:1][CH3:4] (rearrangement): broken C2-C5, O3-C4; formed C1-C4; Ea = 318 ± 9 kJ/mol


CC[CH:2](S)C=[CH2:1].[O-]C1=[C:5]2[C:3]3(CN1)O[S+:4]32 → CC/[C:2](S)=C/[CH2:1][C@:5]12C(=O)NC[C@H:3]1O[S:4]2 (two become one): broken C2-H6, C3-S4; formed C1-C5, H6-C3; Ea = 110 ± 4 kJ/mol

C1C23O[S+]2C3=C([O-:3])[NH:4]1.CCC(S)[CH:2]=[CH2:1] → CC[C@H](S)[CH2:2][CH2:1][O:3]C1=[N:4]C[C@]23O[S+]2[C-]13 (addition): broken N4-H5; formed C1-O3, C2-H5; Ea = 178 ± 4 kJ/mol